Computed reactions and barriers (electronic energies, gas phase; relative to separate molecules; products apart, ions in contact; closed-shell steps only; machine-learned potential, ±0.6 kcal/mol)

reactant: N=C[C:1](C1CC1)([NH2:2])[F:3]
product: N=C[C:1](C1CC1)=[NH:2].[FH:3]
bonds: broken C1–F3, N2–H4; formed F3–H4
barrier: 37.3 kcal/mol
reaction energy: 12.8 kcal/mol

reactant: N=[CH:1][C:2](N)(C1CC1)[F:3]
product: N=[C:1]=[C:2](N)C1CC1.[FH:3]
bonds: broken C1–H4, C2–F3; formed F3–H4
barrier: 49.7 kcal/mol
reaction energy: 29.3 kcal/mol

reactant: N=C[C:1](N)([F:2])[CH:3]1CC1
product: N=C[C:1](N)=[C:3]1CC1.[FH:2]
bonds: broken C1–F2, C3–H4; formed F2–H4
barrier: 51.7 kcal/mol
reaction energy: 21.2 kcal/mol

reactant: NC(F)(C=[NH:1])C1C[CH2:2]1
product: N[C@@]1(F)[CH-][NH2+:1][C@H:2]2C[C@@H]12
bonds: broken C2–H3; formed N1–C2, N1–H3
barrier: 70.7 kcal/mol
reaction energy: 53.0 kcal/mol

reactant: N[C:2](F)(C=[NH:1])[CH:3]1C[CH2:4]1
product: C1[CH:3]=[CH:4]1.N/[C:2](F)=C/[NH2:1]
bonds: broken C2–C3, C4–H5; formed N1–H5
barrier: 78.5 kcal/mol
reaction energy: 60.4 kcal/mol

* * *

reactant: BrCNOC[BH2:1].C/[CH:2]=[CH:3]/N1CO1
product: C[CH2:2][CH:3](N1CO1)[BH:1]CONCBr
bonds: broken B1–H4; formed B1–C3, H4–C2
barrier: -0.2 kcal/mol
reaction energy: -30.2 kcal/mol

* * *

reactant: CC/C=[C:1](/C(C)C)[CH:2](C)[NH:3]C
product: C/[CH:2]=[N:3]/C.CC/C=[CH:1]/C(C)C
bonds: broken C1–C2, N3–H4; formed C1–H4
barrier: 100.7 kcal/mol
reaction energy: 13.7 kcal/mol

reactant: CC/C=[C:1](/C(C)C)[CH:2](C)[NH:3]C
product: C/[CH:2]=[N:3]\C.CC/C=[CH:1]/C(C)C
bonds: broken C1–C2, N3–H4; formed C1–H4
barrier: 101.5 kcal/mol
reaction energy: 17.2 kcal/mol

* * *

reactant: CN[C@H:1]([C@@H](C)CO)[Cl:2]
product: C/[NH+]=[CH:1]/C(C)CO.[Cl-:2]
bonds: broken C1–Cl2
barrier: 23.1 kcal/mol
reaction energy: 10.4 kcal/mol

reactant: C[C@@H](CO)[C@@H:2]([NH:1]C)[Cl:3]
product: CC(CO)/[CH:2]=[N:1]\C.[ClH:3]
bonds: broken N1–H4, C2–Cl3; formed Cl3–H4
barrier: 24.4 kcal/mol
reaction energy: 21.9 kcal/mol

reactant: CN[C@@H](Cl)[C@@H:1](C)[CH2:2][OH:3]
product: CNC(Cl)[C:1](C)=[CH2:2].[OH2:3]
bonds: broken C1–H4, C2–O3; formed O3–H4
barrier: 75.8 kcal/mol
reaction energy: 13.3 kcal/mol

reactant: CN[C@@H](Cl)[C@@H:1](C)[CH2:2][OH:3]
product: CNC(Cl)[CH2:1]C.[CH2:2]=[O:3]
bonds: broken C1–C2, O3–H4; formed C1–H4
barrier: 99.1 kcal/mol
reaction energy: 21.1 kcal/mol

reactant: C[NH:1][C@@H:2](Cl)[C@@H:3](C)CO
product: C/[N:1]=[CH:2]\Cl.C[CH2:3]CO
bonds: broken N1–H4, C2–C3; formed C3–H4
barrier: 111.9 kcal/mol
reaction energy: 23.5 kcal/mol

* * *

reactant: CNCC(C)C=C([NH2:1])[NH2:2]
product: CNCC(C)/C=C(/[NH3+:1])[NH-:2]
bonds: broken N2–H3; formed N1–H3
barrier: 54.9 kcal/mol
reaction energy: 43.9 kcal/mol

reactant: CNCC(C)[CH:1]=C(N)[NH2:2]
product: CNCC(C)[CH2:1]C(N)=[NH:2]
bonds: broken N2–H3; formed C1–H3
barrier: 57.5 kcal/mol
reaction energy: -8.2 kcal/mol

reactant: CN[CH2:1][CH:2](C)C=C(N)[NH2:3]
product: C/[CH:2]=C/C(N)=[NH:3].CN[CH3:1]
bonds: broken C1–C2, N3–H4; formed C1–H4
barrier: 66.5 kcal/mol
reaction energy: 14.1 kcal/mol

reactant: CNC[CH:1](C=C(N)[NH2:3])[CH3:2]
product: CNC/[CH:1]=C\C(N)=[NH:3].[CH4:2]
bonds: broken C1–C2, N3–H4; formed C2–H4
barrier: 72.5 kcal/mol
reaction energy: 13.5 kcal/mol

reactant: CN[CH2:1][CH:2](C)C=C(N)[NH2:3]
product: C/[CH:2]=C\C(N)=[NH:3].CN[CH3:1]
bonds: broken C1–C2, N3–H4; formed C1–H4
barrier: 74.5 kcal/mol
reaction energy: 16.7 kcal/mol

* * *

reactant: N[C@@]1(F)C(O)=C[C@:2]1([NH2:1])[F:3]
product: NC1(F)C(O)=C[C:2]1=[NH:1].[FH:3]
bonds: broken N1–H4, C2–F3; formed F3–H4
barrier: 42.6 kcal/mol
reaction energy: 12.1 kcal/mol

reactant: N[C@]1(F)C=[C:1](O)[C@:2]1(F)[NH2:3]
product: NC(F)(/C=[CH:1]/O)[C:2](F)=[NH:3]
bonds: broken C1–C2, N3–H4; formed C1–H4
barrier: 68.1 kcal/mol
reaction energy: -7.5 kcal/mol

reactant: N[C@@]1(F)C([OH:2])=[CH:1][C@]1(N)F
product: N[C@@]1(F)C(=[O:2])[CH2:1][C@]1(N)F
bonds: broken O2–H3; formed C1–H3
barrier: 71.2 kcal/mol
reaction energy: -10.2 kcal/mol

reactant: N[C@@]1(F)C(O)=[CH:3][C@@:2]1(F)[NH2:1]
product: NC(F)(C(O)=[CH2:3])[C:2](F)=[NH:1]
bonds: broken N1–H4, C2–C3; formed C3–H4
barrier: 72.4 kcal/mol
reaction energy: -10.2 kcal/mol